Lowest calculated barriers found (electronic energies, gas phase; closed-shell steps only; ±1.5 kJ/mol)

N#CCC#[NH+]

| product | barrier (kJ/mol) | reaction energy (kJ/mol) | kind |
|---|---|---|---|
| N=C=CC#[NH+] | 291 | -18 |  |
| N#CC=C=[NH2+] | 378 | 48 |  |